Easiest reactions found, calculated (gas phase, no zero-point energy; products apart; ±0.8 kcal/mol)

**C/C=C(C)/C(S)=C(\F)COC**

| product | barrier (kcal/mol) | reaction energy (kcal/mol) |
|---|---|---|
| C=C(F)C(=S)/C(C)=C/C.CO | 32.8 | 10.1 |
| CC/C(C)=C1\SC1(F)COC | 40.2 | 2.9 |
| C=C(F)C(S)/C(C)=C/C.C=O | 52.6 | 10.1 |
| C/C=C(\C)C(=S)C(F)COC | 53.5 | -3.7 |
| C/C=C(\C)C(S)=C=COC.F | 77.8 | 18.3 |